Loss of ketene, calculated (gas phase, no zero-point energy; closed-shell steps only; machine-learned potential, ±3 kJ/mol)

(barrier; kJ/mol)
- C=C(O)[C@@]1(C)C[C@@H](NC)CP1 → C=C=O.CN[C@H]1CP[C@H](C)C1: 388
- C=C(C)C(C)(C=N)C(=C)O → C=C=O.CC(C)=C(C)C=N: 181
- C=C(O)N1C=NNCC1 → C1=NNCCN1.C=C=O: 171
- CC(=O)C=C=C(Cl)C(C)CO → C#C[C@@H](Cl)[C@H](C)CO.C=C=O: 309
- C=C(C)C(C)(C=N)C(=C)O → C=C(C)/C(C)=C\N.C=C=O: 132